Computed reactions, easiest found (gas phase, electronic energies; products apart; closed-shell steps only)

# CB1CCC(=O)N1C

| product | barrier (kcal/mol) | reaction energy (kcal/mol) | kind |
|---|---|---|---|
| C=CC(=O)N(C)BC | 75 ± 1 | 34 ± 1 |  |
| C/N=C1/CCB(C)O1 | 77 ± 1 | 15 ± 1 | [1,3] shift of a group |
| C=BN(C)C(=O)CC | 78 ± 1 | 51 ± 1 |  |
| COC1=NB(C)CC1 | 82 ± 1 | 30 ± 1 | [1,3] shift of a group |
| CNB(C)CC=C=O | 87 ± 1 | 36 ± 1 |  |
| C[B-]1=CCC(O)=[N+]1C | 109 ± 1 | 51 ± 1 | [1,4] hydrogen shift |
| C=NB(C)CC[C]O | 110 ± 1 | 95 ± 1 |  |


# C=C1CCC(C)C=C1C(=O)P

| product | barrier (kcal/mol) | reaction energy (kcal/mol) | kind |
|---|---|---|---|
| C=C1CC[C@H](C)[C@H]2PC(=O)[C@H]12 | 63 ± 2 | 2 ± 1 |  |


# C=NC(CC)CNC

| product | barrier (kcal/mol) | reaction energy (kcal/mol) | kind |
|---|---|---|---|
| CCC1CN(C)CN1 | 51 ± 1 | -9 ± 1 |  |
| C=NC.CC/C=N/C | 51 ± 1 | 18 ± 1 |  |
| C/N=C/CNC.C=C | 59 ± 1 | 27 ± 1 | loss of ethylene |
| CC[C@H]1NC[C@@H]1NC | 69 ± 1 | 8 ± 1 |  |
| C=[NH+][C-](CC)CNC | 72 ± 1 | 29 ± 1 | [1,2] hydrogen shift |


# COC1[SiH2]OC=NC1=S

| product | barrier (kcal/mol) | reaction energy (kcal/mol) | kind |
|---|---|---|---|
| C=O.SC1=C[SiH2]OC=N1 | 44 ± 1 | 7 ± 1 | loss of formaldehyde |
| CO[C@H]1[SiH2]O[C@@H]2N=C1S2 | 51 ± 1 | 45 ± 1 | ring closure (ring of 4) |
| COC12[SiH2]OCN=C1S2 | 61 ± 1 | 24 ± 1 |  |
| C[OH+]C1[SiH-]OC=NC1=S | 61 ± 1 | 59 ± 1 | [1,3] hydrogen shift |
| C=NC(=S)C(OC)[SiH]=O | 71 ± 1 | 28 ± 1 |  |
| COC1=C([S-])[NH+]=CO[SiH2]1 | 73 ± 1 | 13 ± 1 | hydrogen shift |